Easiest reactions found, calculated (electronic energies, gas phase; products apart; machine-learned potential, ±0.02 eV)

Reactions of COCCC(=O)S

| product | barrier (eV) | reaction energy (eV) | kind |
|---|---|---|---|
| COCCC(O)=S | 1.36 | 0.10 | [1,3] hydrogen shift |
| COC/C=C(/O)S | 2.92 | 0.81 | [1,3] hydrogen shift |
| COCC=C=O.S | 3.01 | 1.34 | loss of hydrogen sulfide |

Reactions of CCCC(=O)S

| product | barrier (eV) | reaction energy (eV) | kind |
|---|---|---|---|
| CCCC(O)=S | 1.35 | 0.10 | [1,3] hydrogen shift |
| CCC=C=O.S | 2.84 | 1.38 | loss of hydrogen sulfide |
| CC/C=C(/O)S | 3.08 | 0.80 | [1,3] hydrogen shift |
| CCC.O=C=S | 3.10 | -0.27 |  |
| CC/C=C(\O)S | 3.22 | 0.76 | [1,3] hydrogen shift |
| O=C1CCC1.S | 3.61 | 1.32 | loss of hydrogen sulfide |

Reactions of CCC(=O)S

| product | barrier (eV) | reaction energy (eV) | kind |
|---|---|---|---|
| CCC(O)=S | 1.38 | 0.11 | [1,3] hydrogen shift |
| C/C=C(/O)S | 3.08 | 0.79 | [1,3] hydrogen shift |
| CC.O=C=S | 3.13 | -0.27 | loss of ethane |
| O=C1CC1.S | 4.02 | 2.27 | loss of hydrogen sulfide |

Reactions of CS(=O)(=O)CC(=O)S

| product | barrier (eV) | reaction energy (eV) | kind |
|---|---|---|---|
| CS(=O)(=O)CC(O)=S | 1.41 | 0.09 | [1,3] hydrogen shift |
| C=S(C)(=O)O.O=C=S | 1.81 | 1.56 |  |
| CS(=O)(O)=CC(=O)S | 2.31 | 1.32 | [1,3] hydrogen shift |
| CS(=O)(=O)/C=C(/O)S | 2.73 | 0.64 | [1,3] hydrogen shift |
| C=S(=O)(O)CC(=O)S | 2.80 | 1.98 | [1,3] hydrogen shift |
| C=S1(=O)CC(O)(S)O1 | 3.08 | 2.75 |  |
| CS(C)(=O)=O.O=C=S | 3.17 | -0.45 |  |